Reactions found by calculation (electronic energies, gas phase; reactants and products apart; closed-shell steps only)

COCC[SH:1].[NH2:2][OH:3] → COCC[S:1][NH2:2].[OH2:3] (exchange): broken S1–H4, N2–O3; formed S1–N2, H4–O3; barrier 61.4 ± 2.1 kcal/mol, ΔE = -35.1 ± 0.5 kcal/mol

C([CH2:3][CH2:1][SH:2])=[CH2:4] → C(=[CH2:3])[CH3:4].[CH2:1]=[S:2] (loss of propene): broken C1–C3, S2–H5; formed C4–H5; barrier 41.6 ± 0.4 kcal/mol, ΔE = 26.5 ± 0.3 kcal/mol

C(C[CH:2]=[CH2:3])[SH:1] → C1C[CH:2]([CH3:3])[S:1]1 (rearrangement): broken S1–H4; formed S1–C2, C3–H4; barrier 51.4 ± 2.0 kcal/mol, ΔE = -3.9 ± 0.3 kcal/mol

C=C[CH2:3][CH2:1][SH:2] → C=C[CH:3]([CH3:1])[SH:2] (rearrangement): broken C1–S2, C3–H4; formed C1–H4, S2–C3; barrier 86.8 ± 0.4 kcal/mol, ΔE = -1.4 ± 0.3 kcal/mol